Computed reactant, transition state and product (gas phase, no zero-point energy; machine-learned potential, ±0.8 kcal/mol)

CCOC#CNC(C)C → C=C.CC(C)NC=C=O (loss of ethylene)

Reactant (Å):
C -1.028 -1.185 -3.606
C -1.742 0.013 -3.032
O -0.822 0.928 -2.394
C -0.256 0.444 -1.316
C 0.293 0.012 -0.335
N 0.837 -0.479 0.810
C 0.402 0.143 2.068
C 1.072 -0.594 3.212
C 0.683 1.637 2.118
H -1.744 -1.826 -4.120
H -0.553 -1.762 -2.814
H -0.267 -0.871 -4.318
H -2.492 -0.281 -2.298
H -2.214 0.610 -3.807
H 1.842 -0.565 0.756
H -0.677 -0.016 2.119
H 2.156 -0.481 3.153
H 0.834 -1.655 3.184
H 0.749 -0.186 4.169
H 1.758 1.823 2.105
H 0.236 2.139 1.261
H 0.272 2.074 3.028

Transition state (Å), 32.3 kcal/mol above it:
C -1.129 -0.953 -2.636
C -1.813 0.180 -3.100
O -0.965 1.773 -2.065
C -0.191 1.291 -1.262
C 0.475 0.312 -0.778
N 1.012 -0.313 0.296
C 0.407 -0.123 1.616
C 0.985 -1.150 2.572
C 0.596 1.297 2.131
H -1.689 -1.654 -2.028
H -0.319 -0.489 -1.765
H -0.430 -1.419 -3.322
H -2.779 0.442 -2.701
H -1.527 0.660 -4.022
H 2.018 -0.370 0.306
H -0.660 -0.313 1.481
H 2.063 -1.008 2.676
H 0.804 -2.161 2.210
H 0.541 -1.044 3.560
H 1.655 1.495 2.310
H 0.229 2.021 1.404
H 0.057 1.446 3.066

Product (Å), at -10.0 kcal/mol:
C -1.732 -0.938 -3.528
C -1.957 0.373 -3.514
O 0.382 1.967 -1.685
C 0.333 0.912 -1.193
C 0.362 -0.284 -0.631
N 1.135 -0.549 0.539
C 0.469 -0.309 1.824
C 1.361 -0.856 2.925
C 0.123 1.154 2.070
H -2.331 -1.618 -2.940
H -0.220 -1.068 -1.091
H -0.945 -1.369 -4.130
H -2.745 0.805 -2.913
H -1.359 1.056 -4.102
H 2.030 -0.078 0.509
H -0.455 -0.890 1.793
H 2.306 -0.310 2.952
H 1.579 -1.908 2.757
H 0.886 -0.743 3.899
H 1.034 1.754 2.124
H -0.503 1.550 1.272
H -0.415 1.273 3.011

Changing bonds at start, saddle and product (Å; atoms numbered as listed): C1–H11 1.09, 1.28, 2.87; C2–O3 1.45, 2.08, 3.37; C5–H11 3.16, 1.50, 1.08


C=C(O)C1(F)CCN1SC → CS/N=C/C/C(F)=C(\C)O

Reactant (Å):
C 2.474 0.416 -0.195
C 1.251 0.878 -0.460
O 0.855 2.163 -0.273
C 0.101 0.022 -0.914
F -0.653 0.762 -1.792
C 0.389 -1.404 -1.389
C -0.156 -1.885 -0.034
N -0.726 -0.536 0.158
S -0.851 0.133 1.709
C -2.490 0.859 1.597
H 3.239 1.067 0.205
H 2.730 -0.615 -0.366
H 1.569 2.645 0.151
H -0.268 -1.646 -2.220
H 1.417 -1.645 -1.638
H -0.900 -2.679 -0.029
H 0.640 -2.116 0.679
H -2.510 1.621 0.824
H -2.688 1.319 2.565
H -3.233 0.093 1.395

Transition state (Å), 48.9 kcal/mol above it:
C 2.248 0.258 -0.168
C 1.344 0.951 -1.022
O 1.249 2.317 -1.017
C 0.419 0.224 -1.699
F -0.458 0.819 -2.513
C 0.222 -1.224 -1.427
C 0.082 -1.350 0.099
N -1.011 -0.619 0.499
S -1.381 -0.720 2.097
C -2.753 0.430 2.122
H 2.746 0.816 0.616
H 2.773 -0.609 -0.544
H 2.095 2.675 -0.743
H -0.685 -1.561 -1.927
H 1.059 -1.834 -1.774
H 0.203 -2.351 0.529
H 1.082 -0.756 0.434
H -2.452 1.332 1.595
H -2.963 0.660 3.164
H -3.629 -0.007 1.653

Product (Å), at -6.5 kcal/mol:
C 2.379 0.671 -0.566
C 1.130 0.848 -1.358
O 0.904 2.097 -1.872
C 0.212 -0.096 -1.563
F -0.900 0.230 -2.257
C 0.210 -1.508 -1.102
C -0.630 -1.758 0.124
N -1.092 -0.785 0.803
S -1.991 -1.142 2.194
C -2.444 0.539 2.612
H 2.368 1.340 0.297
H 3.255 0.913 -1.171
H 1.668 2.645 -1.686
H -0.168 -2.136 -1.914
H 1.224 -1.853 -0.903
H -0.797 -2.803 0.396
H 2.489 -0.343 -0.197
H -1.552 1.140 2.761
H -3.009 0.487 3.541
H -3.064 0.969 1.831

Bond lengths, start to saddle to product (Å; atoms in order): C4–N8 1.46, 2.75, 2.79; C7–H17 1.09, 1.21, 3.44; C1–H17 3.25, 1.66, 1.08


C=CN/C=C(\C)OCC(N)N → C=CN/C=C(\C)OCC=N.N (loss of ammonia)

Reactant (Å):
C -0.498 -4.759 -1.733
C -0.651 -3.434 -1.630
N -0.252 -2.659 -0.562
C -0.475 -1.293 -0.491
C -0.255 -0.519 0.578
C 0.259 -0.975 1.904
O -0.588 0.820 0.469
C 0.522 1.703 0.565
C 0.006 3.120 0.389
N 1.045 4.126 0.482
N -0.576 3.229 -0.934
H -0.037 -5.344 -0.949
H -0.839 -5.269 -2.617
H -1.117 -2.868 -2.426
H 0.179 -3.122 0.217
H -0.867 -0.845 -1.393
H -0.276 -0.457 2.699
H 1.325 -0.779 2.032
H 0.099 -2.045 2.042
H 1.006 1.611 1.542
H 1.248 1.477 -0.224
H -0.711 3.313 1.197
H 1.740 3.959 -0.235
H 1.501 4.101 1.384
H -1.287 2.518 -1.048
H -1.011 4.135 -1.039

Transition state (Å), 57.6 kcal/mol above it:
C -0.679 -4.696 -1.715
C -0.818 -3.371 -1.585
N -0.408 -2.623 -0.504
C -0.538 -1.243 -0.443
C -0.287 -0.477 0.625
C 0.166 -0.961 1.963
O -0.533 0.881 0.501
C 0.605 1.703 0.754
C 0.224 3.150 0.524
N 1.290 4.088 0.441
N -0.199 3.279 -0.934
H -0.215 -5.301 -0.949
H -1.039 -5.185 -2.605
H -1.290 -2.788 -2.365
H 0.043 -3.101 0.253
H -0.897 -0.779 -1.351
H -0.370 -0.426 2.746
H 1.235 -0.810 2.124
H -0.043 -2.023 2.086
H 0.949 1.597 1.785
H 1.423 1.431 0.079
H -0.645 3.399 1.150
H 0.844 3.775 -0.995
H 2.044 3.882 1.088
H -0.418 2.398 -1.388
H -0.950 3.944 -1.064

Product (Å), at +13.6 kcal/mol:
C 0.034 -4.095 -2.023
C -0.036 -2.783 -1.780
N 0.272 -2.175 -0.577
C -0.034 -0.849 -0.318
C -0.079 -0.283 0.894
C 0.163 -0.954 2.205
O -0.359 1.080 0.963
C 0.812 1.881 0.924
C 0.413 3.325 1.013
N 1.100 4.257 1.537
N -1.686 1.775 -1.799
H 0.328 -4.802 -1.259
H -0.208 -4.472 -3.002
H -0.336 -2.088 -2.554
H 0.477 -2.777 0.200
H -0.221 -0.239 -1.192
H -0.520 -0.554 2.952
H 1.182 -0.798 2.566
H -0.002 -2.029 2.142
H 1.486 1.629 1.749
H 1.338 1.707 -0.021
H -0.535 3.583 0.545
H -2.430 1.240 -2.221
H 1.956 3.879 1.947
H -1.661 1.532 -0.816
H -1.959 2.748 -1.856

Bond lengths, start to saddle to product (Å; atoms in order): C9–N11 1.45, 1.52, 3.84; N10–H23 1.01, 1.54, 5.97; N11–H23 2.53, 1.16, 1.01